Easiest reactions found, calculated (gas phase, electronic energies; reactants and products apart; closed-shell steps only)

reactant: C=C[SiH](CN)C(F)=C=O
product: C=C/[Si](C[NH3+])=C(\F)[C-]=O
reaction energy: 37 ± 1 kcal/mol
barrier: 53 ± 1 kcal/mol

reactant: C=C[SiH](CN)C(F)=C=O
product: C/C=[SiH]/C(F)=C=O.C=N
reaction energy: 47 ± 1 kcal/mol
barrier: 58 ± 1 kcal/mol

reactant: C=C[SiH](CN)C(F)=C=O
product: C=C[Si@]1(CN)C(=O)[C@@H]1F
reaction energy: 18 ± 1 kcal/mol
barrier: 60 ± 1 kcal/mol

reactant: C=C[SiH](CN)C(F)=C=O
product: N[C@H]1CC[Si@H]1C(F)=C=O
reaction energy: -1 ± 1 kcal/mol
barrier: 67 ± 1 kcal/mol

reactant: C=C[SiH](CN)C(F)=C=O
product: C=C[Si@]1(CN)C(=O)[C@H]1F
reaction energy: 19 ± 1 kcal/mol
barrier: 69 ± 1 kcal/mol

reactant: C=C[SiH](CN)C(F)=C=O
product: C[C@H]1NC[Si@@H]1C(F)=C=O
reaction energy: 7 ± 1 kcal/mol
barrier: 90 ± 1 kcal/mol

---

reactant: C=C=CC1(C=C)PS1
product: C=C[C@H]1P2S[C@@]12C=C
reaction energy: -13 ± 1 kcal/mol
barrier: 27 ± 1 kcal/mol

reactant: C=C=CC1(C=C)PS1
product: C#C[C@H]1[C@@H](C)[C@]12PS2
reaction energy: 10 ± 1 kcal/mol
barrier: 48 ± 1 kcal/mol

---

reactant: CN(O)C(C)(C)C(N)CO
product: C=NC(C)(C)C(N)CO.O
reaction energy: -26 ± 1 kcal/mol
barrier: 58 ± 1 kcal/mol

reactant: CN(O)C(C)(C)C(N)CO
product: CN(O)C(C)(C)/C=C\O.N
reaction energy: 5 ± 1 kcal/mol
barrier: 76 ± 1 kcal/mol

reactant: CN(O)C(C)(C)C(N)CO
product: C=O.CN(O)C(C)(C)CN
reaction energy: 18 ± 1 kcal/mol
barrier: 95 ± 1 kcal/mol

reactant: CN(O)C(C)(C)C(N)CO
product: CC(C)C(N)CO.CN=O
reaction energy: 20 ± 1 kcal/mol
barrier: 103 ± 1 kcal/mol

---

reactant: C=C(C)/N=C(\C)C=S
product: C=C(C=S)N=C(C)C
reaction energy: -2 ± 1 kcal/mol
barrier: 39 ± 1 kcal/mol

reactant: C=C(C)/N=C(\C)C=S
product: C=C(C)NC(C)=C=S
reaction energy: 11 ± 1 kcal/mol
barrier: 60 ± 2 kcal/mol

reactant: C=C(C)/N=C(\C)C=S
product: CC(=C=S)N=C(C)C
reaction energy: 3 ± 1 kcal/mol
barrier: 72 ± 1 kcal/mol

---

reactant: CNCC#CN=C(C)C
product: C=C=CN=C(C)C.C=N
reaction energy: 17 ± 1 kcal/mol
barrier: 49 ± 1 kcal/mol

reactant: CNCC#CN=C(C)C
product: C=C(C)N=C=CCNC
reaction energy: -4 ± 1 kcal/mol
barrier: 50 ± 1 kcal/mol

reactant: CNCC#CN=C(C)C
product: C#CN=C(C)C.C=NC
reaction energy: 21 ± 1 kcal/mol
barrier: 75 ± 1 kcal/mol

reactant: CNCC#CN=C(C)C
product: CC(C)=N/C=C1\CN1C
reaction energy: 5 ± 1 kcal/mol
barrier: 90 ± 1 kcal/mol

---

reactant: CNC(O)(CN)C(N)=O
product: CN.NCC(=O)C(N)=O
reaction energy: 18 ± 1 kcal/mol
barrier: 49 ± 1 kcal/mol

reactant: CNC(O)(CN)C(N)=O
product: CNC(O)(CN)C(=N)O
reaction energy: 18 ± 1 kcal/mol
barrier: 51 ± 1 kcal/mol

reactant: CNC(O)(CN)C(N)=O
product: C/N=C(/CN)C(N)=O.O
reaction energy: 21 ± 1 kcal/mol
barrier: 60 ± 1 kcal/mol

reactant: CNC(O)(CN)C(N)=O
product: C/N=C(\CN)C(N)=O.O
reaction energy: 16 ± 1 kcal/mol
barrier: 62 ± 1 kcal/mol

reactant: CNC(O)(CN)C(N)=O
product: CN[C@]1(O)CN[C@]1(N)O
reaction energy: 29 ± 1 kcal/mol
barrier: 63 ± 1 kcal/mol

reactant: CNC(O)(CN)C(N)=O
product: CN1[C@@](N)(O)[C@@]1(O)CN
reaction energy: 39 ± 1 kcal/mol
barrier: 65 ± 1 kcal/mol

reactant: CNC(O)(CN)C(N)=O
product: C=N.NC/C(O)=C(\N)O
reaction energy: 49 ± 1 kcal/mol
barrier: 74 ± 1 kcal/mol

---

reactant: CC#COC1CCC1
product: C1=CCC1.CC=C=O
reaction energy: -5 ± 1 kcal/mol
barrier: 37 ± 1 kcal/mol

reactant: CC#COC1CCC1
product: C=CCCC(C)=C=O
reaction energy: -37 ± 1 kcal/mol
barrier: 81 ± 2 kcal/mol

reactant: CC#COC1CCC1
product: C=CC(C)OC#CC
reaction energy: -3 ± 1 kcal/mol
barrier: 81 ± 2 kcal/mol

---

reactant: C=NNCCC(=C)C
product: C=C1CCNNCC1
reaction energy: -5 ± 1 kcal/mol
barrier: 47 ± 1 kcal/mol

reactant: C=NNCCC(=C)C
product: C=C(C)CC/N=N/C
reaction energy: -2 ± 1 kcal/mol
barrier: 65 ± 1 kcal/mol

---

reactant: CC1SC=C1Cl.O=C=CC#CCl
product: C[C@H]1C(Cl)=CSC(=O)[C@H]1C#CCl
reaction energy: -49 ± 1 kcal/mol
barrier: 32 ± 2 kcal/mol

reactant: CC1SC=C1Cl.O=C=CC#CCl
product: C[C@H]1S[C@H](OC#CC#CCl)[C@H]1Cl
reaction energy: 8 ± 1 kcal/mol
barrier: 38 ± 1 kcal/mol

reactant: CC1SC=C1Cl.O=C=CC#CCl
product: CC1=C(Cl)C(O/C=C/C#CCl)S1
reaction energy: -12 ± 1 kcal/mol
barrier: 43 ± 1 kcal/mol

---

reactant: CNC(C)N=S
product: C/C=N/S.C=N
reaction energy: 4 ± 2 kcal/mol
barrier: 24 ± 2 kcal/mol

reactant: CNC(C)N=S
product: C=NC(C)NS
reaction energy: -14 ± 2 kcal/mol
barrier: 34 ± 2 kcal/mol

reactant: CNC(C)N=S
product: C/C=N/SNC
reaction energy: -15 ± 2 kcal/mol
barrier: 40 ± 2 kcal/mol

reactant: CNC(C)N=S
product: CN/C(C)=N/S
reaction energy: -27 ± 2 kcal/mol
barrier: 49 ± 2 kcal/mol

---

reactant: CC[SiH2]C(O)C(=S)Cl
product: CC[SiH2]C(O)=C=S.Cl
reaction energy: 24 ± 1 kcal/mol
barrier: 49 ± 1 kcal/mol

reactant: CC[SiH2]C(O)C(=S)Cl
product: CC[Si@H]1S[C@@H](Cl)[C@H]1O
reaction energy: -21 ± 1 kcal/mol
barrier: 49 ± 1 kcal/mol

reactant: CC[SiH2]C(O)C(=S)Cl
product: CC[SiH2]C1OC1=S.Cl
reaction energy: 28 ± 1 kcal/mol
barrier: 51 ± 1 kcal/mol

reactant: CC[SiH2]C(O)C(=S)Cl
product: CC[SiH2]/C(O)=C(\S)Cl
reaction energy: 0 ± 1 kcal/mol
barrier: 54 ± 1 kcal/mol

reactant: CC[SiH2]C(O)C(=S)Cl
product: CC[Si@H]1[C@H](O)[C@@]1(S)Cl
reaction energy: 18 ± 1 kcal/mol
barrier: 55 ± 1 kcal/mol

reactant: CC[SiH2]C(O)C(=S)Cl
product: CC[Si@H](Cl)[C@H](O)C=S
reaction energy: -38 ± 1 kcal/mol
barrier: 58 ± 1 kcal/mol

---

reactant: CC[C@H]1C[C@@]1(P)C=C=O
product: CC[C@H]1C[C@]12P[C@H]2C=O
reaction energy: 0 ± 1 kcal/mol
barrier: 40 ± 2 kcal/mol

reactant: CC[C@H]1C[C@@]1(P)C=C=O
product: C/C=C/C/C(P)=C\C=O
reaction energy: -7 ± 1 kcal/mol
barrier: 43 ± 1 kcal/mol

reactant: CC[C@H]1C[C@@]1(P)C=C=O
product: CCC1CC(=O)C=C1P
reaction energy: -34 ± 1 kcal/mol
barrier: 45 ± 1 kcal/mol

reactant: CC[C@H]1C[C@@]1(P)C=C=O
product: O=C1CC[C@H]2C[C@@]2(P)C1
reaction energy: -23 ± 1 kcal/mol
barrier: 67 ± 1 kcal/mol